Addition: 15 computed examples (gas phase, electronic energies; relative to separate molecules; closed-shell steps only)

(barrier, reaction energy; kJ/mol)
F.N#CCCC(=O)OO → N#CCCC(O)(F)OO: 154 ± 3, -1 ± 3
FC1=CC=[PH]=N1.O=c1ccso1 → FC1(OC2=C=CSO2)C=CPN1: 210 ± 4, 188 ± 4
C=CO.O=C(CCCl)OO → O=CCOC(CCCl)OO: 286 ± 3, 27 ± 3
CP(C)CC(=O)OO.[N-]=[N+]=N → CP(C)CC(O)(N=[N+]=[N-])OO: 146 ± 3, 17 ± 3
COC(=O)CC(=O)OO.Nc1ccccc1 → CO[C@](O)(CC(=O)OO)[C@@H]1C=CC=CC1=N: 161 ± 5, 107 ± 5
C=C(Br)N(C)C.OC/C(O)=C/S → CN(C)C(Br)COC/C(O)=C/S: 260 ± 4, -78 ± 4
NBC#CF.OC1(F)OCS1 → NB/C(=C\F)OC1(F)OCS1: 205 ± 3, -146 ± 3
C=N/C(O)=C/Br.N[SiH2]CF → N[SiH](CF)C/N=C(\O)CBr: 191 ± 3, -159 ± 3
C/N=C(\C)C=O.C=C(CO)CO → CC(C=O)N(C)C/C(=C/O)CO: 177 ± 4, -51 ± 4
CCOC(=S)S.OCC#CC=S → CCOC(=S)SSC=C=CCO: 147 ± 4, -89 ± 4
Br.CC(=O)OO → CC(O)(Br)OO: 103 ± 2, 16 ± 2
CC(C)C#CN.N/C(=C\Cl)CS → CC(C)=C=C(N)[C@H](Cl)[C@@H](N)CS: 139 ± 4, -108 ± 4
CCC(Br)C=N.Cc1cc(S)co1 → CC/C(Br)=C\N[C@H]1C(S)=CO[C@@H]1C: 204 ± 4, 8 ± 4
N#CCCC(=O)OO.O=CO → N#CCCC(O)(OO)OC=O: 74 ± 3, 14 ± 3
C=C1C[C@H]2O[C@@H]12.CC1=CCN1O → CC1=CCN1OC[C@@H]1C[C@H]2O[C@@H]12: 236 ± 4, -82 ± 4